Computed activation energies (gas phase, no zero-point energy; relative to separate molecules; closed-shell steps only; ±2 kJ/mol)

**C=CC=C.NO**

| product | barrier (kJ/mol) | kind |
|---|---|---|
| C=CC(C)[NH2+][O-] | 111 | addition |
| C/C=C\CNO | 159 | addition |
| C/C=C\CON | 217 | addition |
| C=CCCON | 226 | addition |
| C=CCCNO | 322 | addition |

**CCON=C(O)O**

| product | barrier (kJ/mol) | kind |
|---|---|---|
| CCONC(=O)O | 167 | [1,3] hydrogen shift |
| C=C.O=NC(O)O | 294 | loss of ethylene |

**C=CC/C=C(/C)Br**

| product | barrier (kJ/mol) | kind |
|---|---|---|
| Br.C=C=CCC=C | 266 | loss of hydrogen bromide |
| C=C(Br)[C@@H]1C[C@H]1C | 278 |  |
| C#C.C=CC(C)Br | 307 | loss of acetylene |
| C[C@@H](Br)[C@H]1C=CC1 | 450 |  |